Computed activation energies (electronic energies, gas phase; closed-shell steps only; from a machine-learned potential)

reaction, barrier (kJ/mol)
c1cc(COCC2CO2)ccn1 -> O=CCCOCc1ccncc1 | 252 ± 9
c1cc(COCC2CO2)ccn1 -> CC(=O)COCc1ccncc1 | 259 ± 9
c1cc(COCC2CO2)ccn1 -> C=C1C=CN=CC1.O=CC1CO1 | 264 ± 4
c1cc(COCC2CO2)ccn1 -> OC/C=C\OCc1ccncc1 | 272 ± 4
c1cc(COCC2CO2)ccn1 -> C=C1CO1.OCc1ccncc1 | 356 ± 4
c1cc(COCC2CO2)ccn1 -> C1=CN=CCC=1COCC1CO1 | 480 ± 4
C[Si](C)(C)COCCF -> C=COC[Si](C)(C)C.F | 273 ± 3
C[Si](C)(C)COCCF -> CC[Si](C)(C)OCCF | 288 ± 3
C[Si](C)(C)COCCF -> C=CF.C[Si](C)(C)CO | 317 ± 3
C[Si](C)(C)COCCF -> C[Si](C)(C)C1CCO1.F | 367 ± 3
C[Si](C)(C)COCCF -> COCC(F)[Si](C)(C)C | 385 ± 3
COC(=O)COCc1ccco1 -> C=C1CC=CO1.COC(=O)C=O | 223 ± 2
COC(=O)COCc1ccco1 -> CO[C@@]1(O)COC=C2OC=C[C@@H]21 | 290 ± 2
COC(=O)COCc1ccco1 -> COC1=COC[C@@H]2OC=C[C@H]2O1 | 292 ± 2
COC(=O)COCc1ccco1 -> CO/C(O)=C\OCc1ccco1 | 313 ± 2
COC(=O)COCc1ccco1 -> COC(=O)COCC=C=CC=O | 387 ± 2
CCOCS -> C=S.CCO | 169 ± 1
CCOCS -> C=O.CCS | 330 ± 1
c1cc(COCC2CC2)ccn1 -> C=C1C=CN=CC1.O=CC1CC1 | 274 ± 4
c1cc(COCC2CC2)ccn1 -> C=C(C)COCc1ccncc1 | 296 ± 9
c1cc(COCC2CC2)ccn1 -> C=C1CC1.OCc1ccncc1 | 342 ± 4
FCCOCc1ccc(Cl)cc1 -> C=C1C=CC(Cl)=CC1.O=CCF | 268 ± 4